Computed reactions, easiest found (gas phase, no zero-point energy; reactants and products apart; ±2 kJ/mol)

# C/N=C(/O)S.C[C@@H]1O[C@@H]1N
* C/N=C(/O)S.CC(O)C=N, barrier 39 kJ/mol, reaction energy -55 kJ/mol
# C=NC1(OC)C=CS1
* C=N/C(=C\C=S)OC, barrier 35 kJ/mol, reaction energy -57 kJ/mol  (ring opening)
* COC1=NCSC=C1, barrier 37 kJ/mol, reaction energy -157 kJ/mol  ([1,3] shift of a group)
* C/N=C1/C=CS1.C=O, barrier 189 kJ/mol, reaction energy 31 kJ/mol  (loss of formaldehyde)
* C#N.COC1=CCS1, barrier 206 kJ/mol, reaction energy 2 kJ/mol  (loss of hydrogen cyanide)
* C=NC1=CCS1.C=O, barrier 228 kJ/mol, reaction energy 32 kJ/mol  (loss of formaldehyde)